Calculated reactions, lowest barriers found (gas phase, electronic energies; products apart; closed-shell steps only; machine-learned potential)

# C=CCCC(=O)CCC#N
  N#CCCC1=CCCCO1   ΔE = -4 ± 1 kcal/mol   Ea = 67 ± 1 kcal/mol
  N#CCCC1CC=CCO1   ΔE = 1 ± 1 kcal/mol   Ea = 72 ± 1 kcal/mol
  C=CC/C=C1\CCC(=N)O1   ΔE = 10 ± 1 kcal/mol   Ea = 81 ± 1 kcal/mol
  C=CCCC(=O)CC=C=N   ΔE = 28 ± 1 kcal/mol   Ea = 96 ± 1 kcal/mol
  C=CCCC(=O)C1CC1=N   ΔE = 38 ± 1 kcal/mol   Ea = 98 ± 2 kcal/mol
  C=CCCC(=O)C=C.[C-]#[NH+]   ΔE = 46 ± 1 kcal/mol   Ea = 105 ± 1 kcal/mol